Isomers by computed energy, kJ/mol (gas phase, no zero-point energy; best shapes found)

CC1=CCC(C)=NPO1 < C[C@H]1OP=N[C@]2(C)C[C@H]12 < C=C1OPN[C@]2(C)C[C@H]12 < CC1=N[P-][O+]=C(C)CC1 < CC(C/C=C(/C)[O-])=[N+]=P
0, 7 ± 3, 49 ± 3, 105 ± 3, 235 ± 9